Easiest reactions found, calculated (electronic energies, gas phase; reactants and products apart)

From BO.CC#Cc1ccco1

| product | barrier (kcal/mol) | reaction energy (kcal/mol) | kind |
|---|---|---|---|
| CC#CC1=CC(BO)CO1 | 26.2 ± 0.7 | -13.1 ± 0.7 | addition |
| CC#CC1(BO)C=CCO1 | 38.0 ± 0.7 | -7.0 ± 0.7 | addition |
| CC=C=C1OC=CC1BO | 38.2 ± 0.7 | -13.1 ± 0.7 | addition |
| CC(BO)=C=C1CC=CO1 | 42.9 ± 0.7 | -15.3 ± 0.7 | addition |
| BOC(C)=C=C1CC=CO1 | 61.8 ± 0.8 | 7.0 ± 0.7 | addition |
| BO[C@@H]1C=CO[C@H]1C#CC | 65.2 ± 0.8 | 7.7 ± 0.7 | addition |

* * *

From C=CC(=C)OC.CC(=O)C=O

| product | barrier (kcal/mol) | reaction energy (kcal/mol) | kind |
|---|---|---|---|
| COC1=CCC(C(C)=O)OC1 | 24.1 ± 0.4 | -27.4 ± 0.5 | [4+2] cycloaddition |
| C=C=C(CC(O)C(C)=O)OC | 30.8 ± 0.4 | -4.1 ± 0.5 | addition |
| C=CC(C)(OC)OC(=C)C=O | 35.3 ± 0.4 | -4.5 ± 0.5 | addition |

* * *

From C[Si](C)(C)C=O.[SiH4]

| product | barrier (kcal/mol) | reaction energy (kcal/mol) | kind |
|---|---|---|---|
| C[Si](C)(C)CO[SiH3] | 30.5 ± 0.5 | -46.3 ± 0.5 | addition |
| C[SiH](C)C.[C-]#[O+].[SiH4] | 51.1 ± 0.5 | -1.6 ± 0.5 | loss of carbon monoxide |
| C[Si](C)(C=O)C[SiH3].[H][H] | 76.7 ± 0.5 | 3.2 ± 0.5 |  |

* * *

From CC1=CON1C#N

| product | barrier (kcal/mol) | reaction energy (kcal/mol) | kind |
|---|---|---|---|
| C/C(C=O)=N\C#N | 14.7 ± 2.1 | -65.0 ± 0.5 | ring opening |
| C/C(C=O)=N/C#N | 19.8 ± 2.1 | -62.6 ± 0.5 | ring opening |
| C=C=CON=C=N | 56.3 ± 0.5 | 16.3 ± 0.5 |  |